Calculated reactions and barriers (gas phase, no zero-point energy; relative to separate molecules; closed-shell steps only; from a machine-learned potential, ±0.6 kcal/mol)

reactant: [O-][CH:1](c1ccc(C(F)(F)F)c[cH:2]1)[NH2:3]
product: [O-]/[CH:1]=C1\C=CC(C(F)(F)F)=C[CH:2]1[NH2:3]
bonds: broken C1–N3; formed C2–N3
reaction energy: 3.2 kcal/mol
barrier: 33.1 kcal/mol


reactant: C/[C:1](Br)=C1/CC[CH2:2][CH2:3][O:4]1
product: C[CH:1](Br)C(CC[CH:2]=[CH2:3])=[O:4]
bonds: broken C2–H5, C3–O4; formed C1–H5
reaction energy: 0.2 kcal/mol
barrier: 58.8 kcal/mol

reactant: C/[C:1](Br)=C1/CCC[CH2:2][O:3]1
product: C[C:1]1(Br)C(=[O:3])CCC[CH2:2]1
bonds: broken C2–O3; formed C1–C2
reaction energy: -23.6 kcal/mol
barrier: 71.5 kcal/mol

reactant: C1CC/[C:4](=[C:2](/[CH3:1])[Br:3])OC1
product: C1CC[C:4]([CH:2]=[CH2:1])([Br:3])OC1
bonds: broken C1–H5, C2–Br3; formed C2–H5, Br3–C4
reaction energy: -1.4 kcal/mol
barrier: 82.4 kcal/mol

reactant: C/C(Br)=[C:1]1/[CH2:2]CCC[O:3]1
product: CC(Br)=[C:1]=[CH:2]CCC[OH:3]
bonds: broken C1–O3, C2–H4; formed O3–H4
reaction energy: 27.1 kcal/mol
barrier: 85.6 kcal/mol

reactant: C/C(Br)=C1/CC[CH2:1][CH2:2][O:3]1
product: C/C(Br)=C1/CC[CH:1]([CH3:2])[O:3]1
bonds: broken C1–H4, C2–O3; formed C1–O3, C2–H4
reaction energy: -4.2 kcal/mol
barrier: 90.5 kcal/mol


reactant: C/[CH:1]=[C:2]1/CCO1.CC1([NH:3]O)NO1
product: C[C@]1([N:3](O)[C@@:2]2([CH2:1]C)CCO2)NO1
bonds: broken N3–H4; formed C1–H4, C2–N3
reaction energy: -23.8 kcal/mol
barrier: 47.2 kcal/mol